Addition, calculated barrier and reaction energy (electronic energies, gas phase; relative to the pair in contact; from a machine-learned potential)

(barrier, reaction energy; kcal/mol)
CC(=O)[O-].CS(=O)(=O)C1=CC1 | CC(=O)OC1(S(C)(=O)=O)[CH-]C1 | 17.9 ± 0.8 | 11.9 ± 0.8
C1=C(Cc2ccccc2)C1.C=[NH2+] | C[NH2+]C1C=C1Cc1ccccc1 | 12.3 ± 0.9 | -27.5 ± 0.9
Clc1ccc(C2=CC2)cc1.[C-]#N | N#CC1C[C-]1c1ccc(Cl)cc1 | 13.0 ± 0.9 | -16.8 ± 0.8
C=[NH2+].O=C(O)C1=CC1 | C[NH2+]C1C=C1C(=O)O | 27.3 ± 0.6 | -13.0 ± 0.6
C=[NH2+].[SiH3]C1=CC1 | [NH2+]=CC1([SiH3])CC1 | 13.0 ± 0.4 | -57.9 ± 0.4
CCC1=CC1.[OH-] | CCC1(O)[CH-]C1 | 10.0 ± 0.2 | -12.6 ± 0.3